Lowest calculated barriers found (gas phase, no zero-point energy; reactants and products apart; closed-shell steps only; machine-learned potential)

From C/C=C1/CN1S.CC#CC=C=N
* CC#C/C=C(/[NH-])C(C)C1=[N+](S)C1, barrier 129 ± 9 kJ/mol, ΔE = 57 ± 9 kJ/mol  (addition)
* CC1=C=CC(=N)[C@H](C)[C@@]12CN2S, barrier 138 ± 4 kJ/mol, ΔE = -148 ± 4 kJ/mol  ([4+2] cycloaddition)
* C=C=C(C=C=N)[C@H](C)[C@@H]1CN1S, barrier 160 ± 4 kJ/mol, ΔE = -125 ± 4 kJ/mol  (addition)
* C=C[C@]1([C@H](C#CC)C=N)CN1S, barrier 186 ± 4 kJ/mol, ΔE = -143 ± 4 kJ/mol  (addition)

---

From NC1=NCCNC1=O
* NC1=NCCN=C1O, barrier 202 ± 2 kJ/mol, ΔE = 51 ± 2 kJ/mol  ([1,3] hydrogen shift)
* N=C1NCCNC1=O, barrier 214 ± 2 kJ/mol, ΔE = 15 ± 2 kJ/mol  ([1,3] hydrogen shift)
* N=C1N2CCNC12O, barrier 256 ± 2 kJ/mol, ΔE = 245 ± 2 kJ/mol
* NC1=C([O-])[NH2+]CC=N1, barrier 303 ± 2 kJ/mol, ΔE = 218 ± 2 kJ/mol  (hydrogen shift)
* N=CC/N=C(/N)C=O, barrier 369 ± 2 kJ/mol, ΔE = 153 ± 2 kJ/mol
* C=C/N=C(/N)C(=N)O, barrier 373 ± 2 kJ/mol, ΔE = 113 ± 2 kJ/mol
* C=C/N=C(/N)C(N)=O, barrier 377 ± 2 kJ/mol, ΔE = 61 ± 2 kJ/mol
* C=NC(=O)/C(N)=N\C, barrier 455 ± 2 kJ/mol, ΔE = 153 ± 2 kJ/mol

---

From CC[C@](C)(N)[C@]1(C)CC1=N
* C=C(C)C(C)(N)CC.[C-]#[NH+], barrier 174 ± 3 kJ/mol, ΔE = 35 ± 3 kJ/mol  (retro-[2+1] cycloaddition)
* CCC(C)(N)C(C)(C)C#N, barrier 305 ± 3 kJ/mol, ΔE = -154 ± 3 kJ/mol
* CCC(C)(N)NC1=C(C)C1, barrier 313 ± 3 kJ/mol, ΔE = 54 ± 3 kJ/mol  ([1,3] shift of a group)

---

From C=NCOC(C)CC
* C=NC.CCC(C)=O, barrier 183 ± 2 kJ/mol, ΔE = 8 ± 2 kJ/mol
* C=CCC.C=NCO, barrier 288 ± 2 kJ/mol, ΔE = 81 ± 2 kJ/mol
* C=NC(C)CC.C=O, barrier 302 ± 2 kJ/mol, ΔE = 54 ± 2 kJ/mol  (loss of formaldehyde)
* CCC1CCNCO1, barrier 425 ± 2 kJ/mol, ΔE = -76 ± 2 kJ/mol
* C=NCOCC(C)C, barrier 571 ± 3 kJ/mol, ΔE = 4 ± 2 kJ/mol

---

From C=C=N/C(C)=C(\S)CNCC
* C=C1NC1(C)C(=S)CNCC, barrier 207 ± 9 kJ/mol, ΔE = 47 ± 3 kJ/mol
* C=C=N[C@H](C)[C@@]1(S)CN1CC, barrier 313 ± 3 kJ/mol, ΔE = 47 ± 3 kJ/mol

---

From C[C@H]1[C@@H](CN)[C@@H]1CCC=S
* C[C@H]1[C-](C[NH3+])[C@@H]1CCC=S, barrier 304 ± 3 kJ/mol, ΔE = 296 ± 3 kJ/mol  ([1,3] hydrogen shift)
* CCC(/C=C/CC=S)CN, barrier 329 ± 9 kJ/mol, ΔE = -18 ± 3 kJ/mol
* CC(/C=C/CC=S)CCN, barrier 330 ± 9 kJ/mol, ΔE = -21 ± 3 kJ/mol
* C=N.C[C@H]1C[C@@H]1CCC=S, barrier 394 ± 9 kJ/mol, ΔE = 93 ± 3 kJ/mol
* C/C=C\CN.C=CCC=S, barrier 403 ± 3 kJ/mol, ΔE = 86 ± 3 kJ/mol

---

From CNOC#CO.SCBr
* CNOC=C=O.SCBr, barrier 83 ± 3 kJ/mol, ΔE = -139 ± 3 kJ/mol

---

From COC(S)=C=S.O=c1cco[nH]1
* COC(=S)C(=S)C1(O)C=CON1, barrier 68 ± 4 kJ/mol, ΔE = -84 ± 4 kJ/mol  (addition)
* COC(=C=S)SC1(O)C=CON1, barrier 86 ± 4 kJ/mol, ΔE = 13 ± 4 kJ/mol  (addition)